Computed reactions, easiest found (electronic energies, gas phase; reactants and products apart; from a machine-learned potential, ±1 kcal/mol)

Reactant: COC(=O)/C=C\Cc1ccccc1.Cl
Product: COC(O)(Cl)/C=C\Cc1ccccc1
Barrier: 22.7 kcal/mol
Reaction energy: 10.3 kcal/mol

Reactant: COC(=O)/C=C\Cc1ccccc1.Cl
Product: CO.O=C(Cl)/C=C\Cc1ccccc1
Barrier: 30.1 kcal/mol
Reaction energy: 13.7 kcal/mol